Easiest reactions found, calculated (gas phase, no zero-point energy; products apart, ions in contact; closed-shell steps only; from a machine-learned potential)

Start: C=C1[SiH2]C2=NSC1N2
* C=C1C=[NH+]/C(=N\[S-])[SiH2]1, barrier 57 ± 2 kJ/mol, energy change -48 ± 9 kJ/mol  (ring opening)
* C=C1[SiH]=C2NSC1N2, barrier 210 ± 3 kJ/mol, energy change 148 ± 9 kJ/mol  ([1,3] hydrogen shift)
* C[C@@]12[SiH2]C3=NS[C@H]1N32, barrier 318 ± 2 kJ/mol, energy change 64 ± 2 kJ/mol

Start: CBC1(OBr)OCCC=C1Br
* CBBr.O=C1OCCC=C1Br, barrier 95 ± 9 kJ/mol, energy change -244 ± 3 kJ/mol

Start: CSC(Cl)N/C(C)=C/P
* CS/C=[NH+]/C(C)=C/P.[Cl-], barrier 92 ± 3 kJ/mol, energy change 19 ± 3 kJ/mol  (dissociation)
* C[SH+]/C=N/C(C)=C/P.[Cl-], barrier 258 ± 3 kJ/mol, energy change 174 ± 3 kJ/mol  (loss of chloride)
* CSC(Cl)/N=C(\C)CP, barrier 264 ± 3 kJ/mol, energy change 4 ± 3 kJ/mol  ([1,3] hydrogen shift)
* CS[C@@H](Cl)N[C@H](C)C=P, barrier 268 ± 3 kJ/mol, energy change 30 ± 3 kJ/mol  ([1,3] hydrogen shift)
* CS[C@@H](Cl)N[C@@H](C)C=P, barrier 273 ± 3 kJ/mol, energy change 24 ± 3 kJ/mol  ([1,3] hydrogen shift)

Start: CC1=C(C)N(O)CCN1
* CC1=[NH+]CCN([O-])C1C, barrier 239 ± 3 kJ/mol, energy change 158 ± 9 kJ/mol  ([1,3] hydrogen shift)
* CC1=[N+]([O-])CCNC1C, barrier 298 ± 3 kJ/mol, energy change -12 ± 3 kJ/mol  ([1,4] hydrogen shift)
* C=C1[NH2+]CCN(O)[C-]1C, barrier 323 ± 3 kJ/mol, energy change 259 ± 3 kJ/mol  ([1,3] hydrogen shift)